Easiest computed reactions found for S=C=NCS, by partner (electronic energies, gas phase; relative to separate molecules; products apart, ions in contact; ±0.6 kcal/mol)

| partner | products | barrier (kcal/mol) | reaction energy (kcal/mol) |
|---|---|---|---|
| phosphaethene | CPC(=S)/N=C\S | 26 | -22 |
| hydrogen cyanide | N=CC(=S)/N=C\S | 44 | 0 |
| formaldehyde oxide | OOCSCN=C=S | -5 | -53 |
| formic acid | O=COC(=S)NCS | 19 | -6 |
| phosphine | P/C(S)=N\CS | 37 | -5 |
| dimethylamine | C=S.C[NH2+]C.N#C[S-] | 35 | 0 |
| hydrogen bromide | SC/N=C(/S)Br | 20 | -2 |
| acetic acid | CC(=O)O/C(S)=N\CS | 22 | 6 |
| pyrrole | S=C(/N=C\S)C1CC=CN1 | 41 | 8 |
| cyclopentadiene | SC/N=C1/S[C@@H]2C=C[C@H]1C2 | 23 | -13 |
| boron trifluoride | FB(F)N(CS)C(F)=S | 23 | 7 |
| hydrazine | NN/C(S)=N\CS | 32 | -6 |
| furan | SC/N=C1/S[C@@H]2C=C[C@H]1O2 | 28 | 6 |
| 1,3-butadiene | S=C1CC=CCN1CS | 32 | -34 |
| nitrone | C=NC.OSCN=C=S | 37 | -21 |
| hydrogen chloride | S=C(Cl)NCS | 25 | -11 |
| trimethylphosphine | C[PH](C)(C)SCN=C=S | 16 | 9 |
| ozone | SC/N=C1\OOOS1 | 14 | -26 |
| vinyl alcohol | O=CC/C(S)=N/CS | 20 | -14 |
| hydrogen sulfide | SCN=C(S)S | 35 | -3 |